Easiest reactions found, calculated (gas phase, electronic energies)

product, barrier, reaction energy (kcal/mol)

From CC/C(=C\S)C(C)C
CCC(C=S)C(C)C	47.9 ± 0.6	+1.1 ± 0.6
CCC1(C(C)C)CS1	51.8 ± 2.1	-3.3 ± 0.6